Computed reactions and their energies (gas phase, no zero-point energy; relative to separate molecules; closed-shell steps only; ±0.03 eV)

c1csc([CH:2]2CO[CH2:1][O:3]2)c1>>c1csc([CH2:2]CO[CH:1]=[O:3])c1
broken C1–H4, C2–O3; formed C2–H4
ΔE = -0.82 eV

c1csc([CH:2]2CO[CH2:1][O:3]2)c1>>c1csc([C:2](CO[CH3:1])=[O:3])c1
broken C1–O3, C2–H4; formed C1–H4
ΔE = -0.09 eV

c1c[cH:3]sc1[CH:1]1COC[O:2]1>>C1=C[CH:3]2S/C1=[CH:1]/COC[O:2]2
broken C1–O2; formed O2–C3
ΔE = +2.05 eV

c1c[cH:3]s[c:2]1C1OCO[CH2:1]1>>C1=C[CH2:3]S[C@@:2]12[C@H]1OCO[C@H:1]12
broken C1–H4; formed C1–C2, C3–H4
ΔE = +1.48 eV

c1csc(C2O[CH2:1][O:2][CH2:3]2)c1>>c1csc(C(O[CH:1]=[O:2])[CH3:3])c1
broken C1–H4, O2–C3; formed C3–H4
ΔE = -0.90 eV

c1c[cH:3]sc1[CH:2]1OCO[CH2:1]1>>C1=C[CH:3]2S/C1=[CH:2]/OCO[CH2:1]2
broken C1–C2; formed C1–C3
ΔE = +2.04 eV

Br[C:2]1=[CH:1]C1.C[N:4](C)C=[CH2:3]>>C[N+:4]1(C)[CH-][CH2:3][C@:2]2(Br)C[C@@H:1]21
formed C1–N4, C2–C3
ΔE = -0.34 eV